Lowest calculated barriers found (gas phase, no zero-point energy; products apart; ±2 kJ/mol)

Reactions of N#CNC1CCN1
1. C1=NCC1.N=C=N; ΔE 95 kJ/mol, barrier 146 kJ/mol
2. N#C/N=C\CCN; ΔE -37 kJ/mol, barrier 167 kJ/mol
3. C1=CNC1.N=C=N; ΔE 132 kJ/mol, barrier 205 kJ/mol
4. N#C/N=C/CCN; ΔE -37 kJ/mol, barrier 295 kJ/mol
5. N=C=NC1CCN1; ΔE 20 kJ/mol, barrier 355 kJ/mol
6. CCN/C=N/C#N; ΔE -92 kJ/mol, barrier 357 kJ/mol